[1,3] hydrogen shift, calculated reaction energy (gas phase, no zero-point energy; closed-shell steps only; from a machine-learned potential, ±3 kJ/mol)

reaction energy in kJ/mol
- CSC(=O)CCc1ccccc1 → CS/C(O)=C/Cc1ccccc1: 85
- CC(=O)SCCN → C=C(O)SCCN: 88
- O=C(CB(O)O)SCCCO → OCCC/[S+]=C(/O)C=[B-](O)O: 54
- CCC(=C=C(N)N)OC → CC/C(=C\C(=N)N)OC: -86
- CS(=O)(=O)CSC(=O)CC(F)F → C=S(=O)(O)CSC(=O)CC(F)F: 193
- NC(=O)CC(=O)SCC1CO1 → N=C(O)CC(=O)SCC1CO1: 55
- CCC(C)(O)CC(=O)CBr → CCC(C)(O)C/C(O)=C\Br: 50
- O=C(Cc1ccncc1)SCC1CC1 → O=C(/C=C1\C=CN=CC1)SCC1CC1: 114
- CC(=O)CCSC(=O)CCO → CC(=O)CCS/C(O)=C/CO: 85
- CC(=O)SCS(C)(=O)=O → CC(=O)SC=S(C)(=O)O: 150